N#CCC1CO1 with 6 partners: lowest calculated barriers found (gas phase, electronic energies; relative to separate molecules; from a machine-learned potential, ±0.7 kcal/mol)

barrier and reaction energy in kcal/mol
nitrone → CN1CN=C(CC2CO2)O1   13   -24
acetic acid → CC(=O)OC(=N)CC1CO1   22   -2
cyclopentadiene → C1=C[C@@H]2C[C@H]1C(C[C@H]1CO1)=N2   27   -4
1-methoxybutadiene → CO[C@H]1C=CCC(C[C@H]2CO2)=N1   30   -24
pyridine → C1=C[C@H]2C=N[C@@H]1N=C2C[C@@H]1CO1   41   15
ethanol → CCOC(=N)CC1CO1   52   -14